Addition, calculated (gas phase, electronic energies; relative to separate molecules; closed-shell steps only; from a machine-learned potential)

(barrier; kcal/mol)
C1=CCC1.C1=CCC=C1 → C1=C[C@@H]([C@@H]2C=CC2)CC1: 36.9 ± 0.4
NC(=O)C1=CCC1.[SiH4] → NC(O[SiH3])C1=CCC1: 35.5 ± 0.6
C1=C(C2CCC2)CC1.[SiH4] → [SiH3]C1(C2CCC2)CCC1: 50.8 ± 0.6
C=P.CC(=O)C1=CCC1 → C=C(OPC)C1=CCC1: 22.6 ± 0.7
BC.C1=C(c2ccco2)CC1 → BCC1(C2=CCC2)C=CCO1: 42.8 ± 0.8
C1=C(Oc2ccccc2)CC1.S → SC1C=CC=C(OC2=CCC2)C1: 56.0 ± 0.9